Calculated start, saddle point and product (gas phase, electronic energies; machine-learned potential, ±0.03 eV)

CC1(C=C=O)C=CC1 → C=C/C=C(\C)C=C=O (ring opening)

Reactant (Å):
C -0.800 1.132 -1.075
C -0.171 0.188 -0.063
C -1.186 -0.244 0.966
C -1.330 -1.505 1.309
O -1.456 -2.626 1.595
C 0.658 -0.939 -0.657
C 1.816 -0.489 -0.159
C 1.196 0.705 0.529
H -1.222 2.006 -0.576
H -0.051 1.471 -1.790
H -1.601 0.634 -1.620
H -1.822 0.473 1.464
H 0.380 -1.788 -1.267
H 2.835 -0.843 -0.225
H 1.505 1.682 0.154
H 1.240 0.698 1.617

Transition state (Å), 1.33 eV above it:
C -0.708 1.245 -0.973
C -0.399 0.023 -0.137
C -1.529 -0.416 0.679
C -1.445 -1.512 1.420
O -1.364 -2.461 2.078
C 0.578 -0.951 -0.566
C 1.796 -0.369 -0.361
C 1.563 0.700 0.556
H -0.994 2.094 -0.354
H 0.149 1.521 -1.579
H -1.550 1.022 -1.637
H -2.457 0.134 0.748
H 0.339 -1.962 -0.877
H 2.740 -0.609 -0.833
H 2.111 1.638 0.512
H 1.157 0.457 1.525

Product (Å), at -0.47 eV:
C -0.902 1.283 -0.426
C -0.638 -0.163 -0.124
C -1.846 -0.949 0.172
C -1.808 -2.024 0.935
O -1.762 -2.962 1.618
C 0.582 -0.737 -0.120
C 1.875 -0.078 -0.292
C 2.232 1.119 0.186
H -1.118 1.841 0.486
H -0.055 1.746 -0.921
H -1.779 1.369 -1.069
H -2.818 -0.652 -0.193
H 0.626 -1.816 -0.008
H 2.621 -0.652 -0.833
H 3.221 1.513 0.007
H 1.558 1.718 0.784

Changing bonds at start, saddle and product (Å; atoms numbered as listed): C2-C8 1.58, 2.19, 3.16


CCC(O)/C(F)=C(\O)C#N → CC/C=C(/F)C(=O)C#N.O (loss of water)

Reactant (Å):
C 0.703 0.395 1.790
C -0.571 -0.391 1.519
C -1.091 -0.245 0.091
O -1.382 1.111 -0.243
C -0.104 -0.748 -0.912
F 0.024 -2.085 -0.856
C 0.648 -0.066 -1.787
O 0.656 1.279 -1.956
C 1.559 -0.772 -2.641
N 2.300 -1.341 -3.324
H 0.558 1.462 1.622
H 1.514 0.064 1.143
H 1.020 0.261 2.822
H -0.410 -1.454 1.704
H -1.368 -0.078 2.197
H -1.994 -0.852 -0.020
H -1.856 1.509 0.490
H -0.047 1.636 -1.394

Transition state (Å), 1.72 eV above it:
C 0.847 0.605 1.618
C -0.446 -0.190 1.534
C -0.942 -0.619 0.182
O -1.618 0.962 -0.488
C -0.099 -1.062 -0.872
F -0.430 -2.246 -1.448
C 0.735 -0.186 -1.546
O 0.762 1.056 -1.288
C 1.544 -0.705 -2.644
N 2.202 -1.099 -3.509
H 0.751 1.594 1.178
H 1.652 0.092 1.097
H 1.129 0.716 2.663
H -0.308 -1.145 2.056
H -1.258 0.311 2.067
H -1.857 -1.201 0.241
H -1.826 1.558 0.240
H -0.680 1.238 -0.834

Product (Å), at 0.15 eV:
C 0.694 -0.191 1.867
C -0.603 -0.582 1.153
C -0.357 -1.617 0.104
O -0.374 2.795 1.031
C -0.029 -1.396 -1.173
F 0.176 -2.433 -2.007
C 0.134 -0.096 -1.837
O 0.133 0.977 -1.276
C 0.314 -0.149 -3.300
N 0.453 -0.135 -4.448
H 1.398 0.248 1.161
H 1.164 -1.057 2.329
H 0.484 0.552 2.631
H -1.305 -0.997 1.876
H -1.059 0.306 0.725
H -0.417 -2.661 0.386
H -0.515 3.721 0.831
H -0.130 2.396 0.191

Changing bonds at start, saddle and product (Å; atoms numbered as listed): C3-O4 1.43, 1.85, 4.51; O8-H18 0.97, 1.52, 2.06; O4-H18 1.84, 1.04, 0.96


C=C([C@H](O)F)[C@H](O)OCC → C=C(C=O)C(O)F.CCO (loss of ethanol)

Reactant (Å):
C 1.640 -1.490 0.302
C 0.335 -1.325 0.110
C -0.658 -2.425 0.350
O -1.558 -1.990 1.309
F -0.018 -3.562 0.802
C -0.282 -0.039 -0.376
O -1.051 -0.266 -1.544
O 0.722 0.896 -0.602
C 0.231 2.234 -0.685
C 0.134 2.873 0.685
H 2.320 -0.672 0.131
H 2.029 -2.439 0.640
H -1.171 -2.714 -0.568
H -2.302 -2.597 1.327
H -1.009 0.324 0.355
H -0.435 -0.557 -2.223
H -0.731 2.238 -1.199
H 0.944 2.771 -1.308
H -0.228 3.897 0.597
H -0.555 2.327 1.327
H 1.110 2.888 1.165

Transition state (Å), 1.98 eV above it:
C 1.361 -1.261 0.660
C 0.099 -1.286 0.246
C -0.817 -2.449 0.487
O -1.899 -1.993 1.220
F -0.166 -3.442 1.192
C -0.587 -0.212 -0.544
O -1.027 -0.545 -1.744
O 0.535 0.816 -1.099
C 0.243 2.208 -0.859
C 0.667 2.587 0.539
H 1.996 -0.415 0.448
H 1.772 -2.099 1.202
H -1.132 -2.892 -0.458
H -2.605 -2.641 1.164
H -1.230 0.429 0.075
H -0.037 0.366 -1.977
H -0.825 2.372 -1.020
H 0.800 2.764 -1.609
H 0.452 3.640 0.714
H 0.129 2.001 1.281
H 1.734 2.424 0.674

Product (Å), at 0.31 eV:
C 0.805 -1.465 0.406
C -0.491 -1.686 0.169
C -1.244 -2.870 0.694
O -1.984 -2.466 1.786
F -0.351 -3.857 1.081
C -1.249 -0.737 -0.666
O -2.401 -0.911 -1.003
O 1.564 1.458 -1.216
C 1.051 2.761 -0.931
C 0.690 2.804 0.533
H 1.284 -0.579 0.011
H 1.391 -2.163 0.986
H -1.873 -3.310 -0.079
H -2.672 -3.114 1.948
H -0.679 0.148 -0.990
H 1.848 1.437 -2.131
H 0.170 2.960 -1.547
H 1.804 3.518 -1.160
H 0.293 3.783 0.793
H -0.064 2.053 0.764
H 1.568 2.610 1.145

Changing bonds at start, saddle and product (Å; atoms numbered as listed): C6-O8 1.39, 1.62, 3.61; O7-H16 0.96, 1.37, 4.98; O8-H16 2.47, 1.14, 0.96